Ring closure (ring of 4), calculated (gas phase, electronic energies; closed-shell steps only; ±0.6 kcal/mol)

(reaction energy, barrier; kcal/mol)
C=C=CC(=C)C(=C)Br → C=C1C=C(C(=C)Br)C1: -8.7, 34.0
C=Nc1occc1C → CC12C=COC1=NC2: 38.0, 55.2
C=NC(=C)NNC → CNNC1=NCC1: -4.8, 33.5
C=CC(=N)C=C → C=CC1=CCN1: 16.5, 46.9
C=C(Br)C1=COC1O → O[C@@H]1O[C@H]2CC(Br)=C12: 34.5, 55.9
C=C=CC(=C)C(=C)Br → C=C=CC1=C(Br)CC1: 2.1, 38.7